Loss of ketene, calculated (gas phase, no zero-point energy; products apart; closed-shell steps only; from a machine-learned potential)

reaction energy in eV
C=C(O)N(C)C(=C=O)/N=N/C → C/N=N/C(=C=O)NC.C=C=O: 0.85 ± 0.03
C#COC(=O)/C=C/C → C=C=O.CC=C=C=O: 0.65 ± 0.02
C=C(O)OCF → C=C=O.OCF: 0.55 ± 0.02
C=C(O)C1(Cl)COCN=N1 → C=C=O.ClC1=NNCOC1: 0.32 ± 0.03
C=C(O)C(C)(C)N → C=C=O.CC(C)N: 0.87 ± 0.02
C=CCC(C)(OC)C(=C)O → C=C=O.C=CCC(C)OC: 0.79 ± 0.02